Calculated reaction path (gas phase, no zero-point energy; ±0.03 eV)

C/C(N)=C(/C#N)C(C)O → CC(=N)C(=C=N)C(C)O ([1,5] hydrogen shift)

Reactant (Å):
C -1.36 -1.41 1.44
C -0.96 -0.88 0.08
O -1.00 -2.00 -0.81
C 0.40 -0.24 0.08
C 1.47 -0.98 0.66
N 2.39 -1.53 1.12
C 0.71 0.98 -0.43
C -0.27 1.92 -1.07
N 2.00 1.46 -0.43
H -0.63 -2.15 1.78
H -1.41 -0.60 2.16
H -2.33 -1.90 1.37
H -1.69 -0.14 -0.24
H -0.57 -1.74 -1.63
H 0.14 2.28 -2.01
H -1.22 1.45 -1.27
H -0.43 2.78 -0.42
H 2.13 2.44 -0.54
H 2.68 0.98 0.14

Transition state (Å), 2.28 eV above it:
C -1.39 -1.20 1.55
C -1.07 -0.77 0.13
O -1.42 -1.87 -0.72
C 0.36 -0.38 -0.05
C 1.44 -0.93 0.57
N 2.61 -0.89 0.82
C 0.85 0.89 -0.58
C -0.17 1.80 -1.24
N 2.07 1.27 -0.39
H -0.72 -2.01 1.86
H -1.27 -0.36 2.23
H -2.41 -1.56 1.60
H -1.70 0.08 -0.13
H -0.87 -1.83 -1.50
H 0.33 2.56 -1.83
H -0.84 1.24 -1.89
H -0.78 2.29 -0.48
H 2.25 2.21 -0.74
H 2.79 0.21 0.76

Product (Å), at 1.18 eV:
C -1.04 -1.36 1.58
C -0.92 -0.52 0.32
O -1.32 -1.27 -0.83
C 0.46 0.07 0.11
C 1.48 -0.40 0.81
N 2.42 -0.93 1.38
C 0.72 1.12 -0.89
C -0.48 1.68 -1.61
N 1.93 1.50 -1.08
H -0.33 -2.18 1.57
H -0.85 -0.75 2.46
H -2.05 -1.77 1.64
H -1.64 0.29 0.36
H -0.66 -1.95 -0.97
H -0.15 2.37 -2.39
H -1.08 0.89 -2.04
H -1.11 2.24 -0.91
H 1.96 2.23 -1.79
H 2.73 -0.52 2.26

Changing bonds at start, saddle and product (Å; atoms numbered as listed): N9–H19 1.01, 1.72, 3.98; N6–H19 2.71, 1.11, 1.02


C[C@@]1(Cl)CCC[C@@H](F)C1 → CC1=CCCC(F)C1.Cl (loss of hydrogen chloride)

Reactant (Å):
C 0.94 -0.43 -1.72
C -0.24 0.28 -1.07
Cl -1.17 1.06 -2.42
C -1.18 -0.69 -0.37
C -0.56 -1.24 0.91
C -0.20 -0.11 1.87
C 0.71 0.91 1.21
F 1.96 0.32 1.02
C 0.18 1.40 -0.12
H 0.59 -1.16 -2.44
H 1.58 0.29 -2.23
H 1.54 -0.93 -0.96
H -1.44 -1.50 -1.05
H -2.11 -0.17 -0.12
H -1.26 -1.92 1.40
H 0.34 -1.82 0.69
H 0.28 -0.48 2.77
H -1.11 0.41 2.17
H 0.88 1.76 1.87
H 0.91 2.04 -0.60
H -0.70 2.02 0.09

Transition state (Å), 2.16 eV above it:
C 0.47 -0.03 -2.32
C 0.14 0.00 -0.88
Cl -2.30 1.24 -1.38
C -0.59 -1.07 -0.29
C -0.52 -1.29 1.21
C -0.34 0.03 1.96
C 0.84 0.79 1.40
F 1.98 -0.01 1.51
C 0.66 1.13 -0.06
H -0.23 -0.64 -2.88
H 0.55 0.96 -2.74
H 1.46 -0.51 -2.35
H -0.62 -1.96 -0.91
H -1.56 -0.49 -0.55
H -1.42 -1.79 1.54
H 0.32 -1.95 1.44
H -0.19 -0.15 3.02
H -1.23 0.65 1.84
H 1.04 1.70 1.97
H 1.59 1.49 -0.50
H -0.09 1.92 -0.18

Product (Å), at 0.59 eV:
C 0.47 -0.04 -2.36
C 0.30 -0.14 -0.87
Cl -3.00 1.06 -0.85
C -0.32 -1.17 -0.29
C -0.51 -1.30 1.20
C -0.32 0.03 1.91
C 0.93 0.73 1.42
F 2.02 -0.11 1.67
C 0.87 1.00 -0.07
H -0.00 -0.87 -2.87
H 0.04 0.89 -2.73
H 1.53 -0.02 -2.62
H -0.69 -1.98 -0.91
H -1.94 0.31 -0.79
H -1.50 -1.70 1.41
H 0.21 -2.03 1.58
H -0.26 -0.11 2.99
H -1.17 0.69 1.71
H 1.11 1.65 1.97
H 1.88 1.23 -0.42
H 0.27 1.90 -0.24

Changing bonds at start, saddle and product (Å; atoms numbered as listed): C2–Cl3 1.82, 2.78, 3.51; C4–H14 1.09, 1.16, 2.26; Cl3–H14 2.76, 2.06, 1.29